Calculated reactions, lowest barriers found (electronic energies, gas phase; products apart; closed-shell steps only)

reaction, reaction energy, barrier (kcal/mol)
NC1C=C1C(Cl)=C=O>>[O-]C1=C(Cl)C2=CC2[NH2+]1,16.1 ± 0.6,17.9 ± 0.6
NC1C=C1C(Cl)=C=O>>N/C=C\C1=C(Cl)C1=O,-29.7 ± 0.6,20.4 ± 0.6
NC1C=C1C(Cl)=C=O>>NC1=CC/1=C(\Cl)C=O,-22.2 ± 0.6,48.4 ± 0.6
CC1(C#N)ONC1=O>>C/C(C#N)=C(\[O-])[NH+]=O,21.4 ± 2.1,40.3 ± 2.1
CC1(C#N)ONC1=O>>C/C(C#N)=C(/[O-])[NH+]=O,22.9 ± 2.1,41.4 ± 2.1
CC1(C#N)ONC1=O>>CC1(C#N)ON=C1O,7.7 ± 0.6,67.2 ± 0.6
CC1(C#N)ONC1=O>>CC(=C=N)ON=C=O,28.8 ± 0.6,67.7 ± 2.1
CC1(Cl)ON1S>>CC(=O)N=S.Cl,-23.5 ± 2.0,6.1 ± 0.5
CC1(Cl)ON1S>>CC(=O)N(S)Cl,-30.3 ± 0.4,15.7 ± 0.5